Calculated reactions, lowest barriers found (gas phase, electronic energies; products apart; closed-shell steps only; machine-learned potential)

Start: C=NOCC(Cl)N=C

| product | reaction energy (kcal/mol) | barrier (kcal/mol) | kind |
|---|---|---|---|
| C=N/C=C/ON=C.Cl | 16 ± 1 | 45 ± 1 | loss of hydrogen chloride |
| C=[N+]=C(Cl)CO[N-]C | 46 ± 2 | 59 ± 2 | [1,5] hydrogen shift |
| C=NCC(Cl)ON=C | -1 ± 1 | 68 ± 1 |  |